Calculated reaction path (gas phase, no zero-point energy; ±0.02 eV)

C=C1CCCC1(F)Cl → C=C1CCC=C1F.Cl (loss of hydrogen chloride)

Start (Å)
C 1.2 -0.3 -1.9
C 0.6 0.0 -0.7
C -0.3 1.1 -0.4
C -1.4 0.5 0.5
C -0.6 -0.6 1.3
C 0.7 -0.8 0.6
F 1.0 -2.1 0.3
Cl 2.1 -0.2 1.6
H 1.0 0.3 -2.7
H 1.8 -1.2 -1.9
H 0.2 1.9 0.2
H -0.7 1.6 -1.3
H -1.9 1.1 1.2
H -2.1 -0.0 -0.1
H -0.5 -0.4 2.3
H -1.1 -1.6 1.3

Saddle point (Å), 2.02 eV above the start
C 1.3 -0.3 -1.8
C 0.5 -0.1 -0.8
C -0.4 1.1 -0.4
C -1.5 0.4 0.5
C -0.7 -0.8 1.1
C 0.3 -1.1 0.2
F 1.0 -2.2 0.3
Cl 1.8 0.4 2.2
H 1.4 0.5 -2.6
H 1.9 -1.2 -1.9
H 0.2 1.8 0.2
H -0.8 1.6 -1.3
H -1.9 1.1 1.2
H -2.3 0.0 -0.1
H -0.0 -0.3 1.9
H -1.3 -1.6 1.6

Product (Å), +0.45 eV from the start
C 1.5 -0.2 -1.8
C 0.5 -0.2 -0.9
C -0.5 0.9 -0.6
C -1.5 0.4 0.5
C -0.9 -1.0 0.8
C 0.1 -1.3 0.1
F 0.8 -2.4 0.1
Cl 1.3 1.0 2.8
H 1.7 0.6 -2.4
H 2.1 -1.1 -1.9
H 0.1 1.8 -0.2
H -1.0 1.3 -1.5
H -1.5 1.0 1.4
H -2.5 0.3 0.1
H 0.8 0.0 2.1
H -1.3 -1.7 1.6

Changing bonds at start, saddle and product (Å; atoms numbered as listed): C5–H15 1.09, 1.17, 2.39; C6–Cl8 1.80, 2.83, 3.73; Cl8–H15 2.65, 1.94, 1.28